Calculated reactions (gas phase, no zero-point energy; relative to separate molecules; closed-shell steps only; from a machine-learned potential)

**CC1(C)CCBC1=N**
- BC(=N)C(C)(C)C=C: activation energy 36 ± 1 kcal/mol
- CC1(C)[C]NBCC1: activation energy 61 ± 1 kcal/mol  ([1,2] shift of a group)
- CC(C)CCBC#N: activation energy 90 ± 1 kcal/mol
- CC1CCBC(=N)C1: activation energy 96 ± 2 kcal/mol


**CC(=C=N)C#N**
- CC1(C#N)C=N1: activation energy 64 ± 1 kcal/mol
- C=C(C#N)C=N: activation energy 73 ± 1 kcal/mol  ([1,3] hydrogen shift)
- N#CC1=C(N)C1: activation energy 100 ± 1 kcal/mol
- N=C=C1CC1=N: activation energy 119 ± 1 kcal/mol


**C=C(NC)C1=NCC1**
- C=NC(=C)C(=C)NC: activation energy 42 ± 1 kcal/mol  (ring opening)
- C=C([N-]C)C1=[NH+]CC1: activation energy 42 ± 1 kcal/mol  ([1,4] hydrogen shift)
- C/N=C(/C)C1=NCC1: activation energy 69 ± 1 kcal/mol  ([1,3] hydrogen shift)
- CN/C(C)=C1\CC=N1: activation energy 80 ± 1 kcal/mol  ([1,5] hydrogen shift)


**CN1CSC2(CO2)C1**
- CN1CSC(C=O)C1: activation energy 43 ± 1 kcal/mol
- CN1CSCC(=O)C1: activation energy 49 ± 1 kcal/mol
- C=[N+](C[S-])CC(C)=O: activation energy 58 ± 1 kcal/mol
- CN1C=C(CO)SC1: activation energy 60 ± 1 kcal/mol
- CN1CSC2([CH-][OH+]2)C1: activation energy 71 ± 1 kcal/mol  ([1,2] hydrogen shift)


**CCC=[NH2+]**
- CC1C[NH2+]1: activation energy 53 ± 1 kcal/mol
- C=C.C=[NH2+]: activation energy 54 ± 1 kcal/mol  (loss of ethylene)
- CC(C)=[NH2+]: activation energy 65 ± 1 kcal/mol
- [NH3+]C1CC1: activation energy 74 ± 1 kcal/mol
- C.C=C=[NH2+]: activation energy 75 ± 1 kcal/mol  (loss of methane)
- C=CC=[NH2+].[H][H]: activation energy 76 ± 1 kcal/mol  (loss of hydrogen)
- C/C=C/[NH3+]: activation energy 77 ± 1 kcal/mol  ([1,3] hydrogen shift)
- C#[NH+].CC: activation energy 88 ± 1 kcal/mol  (loss of ethane)
- CCC#[NH+].[H][H]: activation energy 98 ± 1 kcal/mol  (loss of hydrogen)


**COC1=NCC1(C)F**
- C=N/C(OC)=C(\C)F: activation energy 39 ± 1 kcal/mol  (ring opening)
- CN1CC(C)(F)C1=O: activation energy 59 ± 1 kcal/mol  ([1,3] shift of a group)
- C=C1CN=C1OC.F: activation energy 64 ± 1 kcal/mol  (loss of hydrogen fluoride)


**CC/C(=N/CS)ON**
- CC/C(=[NH+]/C[S-])ON: activation energy 32 ± 1 kcal/mol  ([1,3] hydrogen shift)
- C=NC(=O)CC.NS: activation energy 48 ± 1 kcal/mol
- C/C=C(/NCS)ON: activation energy 66 ± 1 kcal/mol  ([1,3] hydrogen shift)


**CC(=[NH2+])Cc1ccc(N)cc1**
- C/C(N)=C/C1C=CC(=[NH2+])C=C1: activation energy 50 ± 1 kcal/mol  ([1,2] hydrogen shift)
- C.[NH+]#CCc1ccc(N)cc1: activation energy 95 ± 1 kcal/mol  (loss of methane)


**Cl[C@@H]1[C@]2(Cl)[C@@]1(Cl)S[C@@]2(Cl)Br**
- S=C(Cl)C(Cl)/C(Cl)=C(\Cl)Br: activation energy 42 ± 2 kcal/mol
- Cl[C@H]1[C@]2(Cl)S[C@@]1(Cl)[C@@]2(Cl)Br: activation energy 46 ± 2 kcal/mol
- ClC1=C(Cl)[C@](Cl)(Br)S[C@H]1Cl: activation energy 57 ± 2 kcal/mol
- SC(Cl)(Br)C1(Cl)C(Cl)=C1Cl: activation energy 60 ± 2 kcal/mol
- Cl[C@H]1C(Cl)(Cl)[C@]12S[C@@]2(Cl)Br: activation energy 80 ± 1 kcal/mol


**C=C(C(C)C[SiH3])C1CCC1**
- C1=CCC1.C=CC(C)C[SiH3]: activation energy 121 ± 1 kcal/mol


**C=C(C)C#CS.CB1NS1**
- CC1=C=C(S)[B-]2(C)S[NH+]2C1: activation energy 6 ± 1 kcal/mol  ([4+2] cycloaddition)
- C[B-](=N)SCC(C)=C=C=[SH+]: activation energy 32 ± 2 kcal/mol


**CN/C=C/CCO**
- C=CCNC.C=O: activation energy 54 ± 1 kcal/mol  (loss of formaldehyde)
- CNC1CCCO1: activation energy 57 ± 1 kcal/mol
- C/N=C/CCCO: activation energy 65 ± 1 kcal/mol  ([1,3] hydrogen shift)
- C=C/C=C/NC.O: activation energy 73 ± 1 kcal/mol  (loss of water)
- CNCC1CCO1: activation energy 79 ± 1 kcal/mol
- C/C=C/NC.C=O: activation energy 93 ± 1 kcal/mol  (loss of formaldehyde)